Calculated relative energies of isomers, kcal/mol (gas phase, no zero-point energy; best shapes found; machine-learned potential, ±0.5 kcal/mol)

C=C(F)CSC=O < O=CC1(CF)CS1 < F[C@]12CSC[C@H]1O2 ≈ O=CC1(F)CSC1 < F[C@]12CO[C@H]1SC2
0, 4, 6, 6, 23

---

C#CC/C([O-])=C/C(C)=O < CC(=O)C1C=[C-]CC1=O < [CH-]=C1CC(=O)C1C(C)=O
0, 18, 42

---

C1CP2SC12 < SC1=PCC1 < S=C1CCP1 < SC1=CCP1 < C=C1S[PH]1=C
0, 16, 19, 21, 47

---

CC1=NC(C)CC(N)=C1 < CC1=CC(C)=NC(N)C1 < CC1=NC=CC(C)(N)C1 < CC1=CC(C)(N)CC=N1 < CC1=NC[C@H]2[C@@H]1[C@]2(C)N < CC1=NCC[C@]2(C)N[C@H]12 < C[C@H]1N=CC[C@]2(C)N[C@H]12
0, 4, 8, 9, 17, 20, 23